Calculated relative energies of isomers, kcal/mol (electronic energies, gas phase; best shapes found)

| isomer | energy |
|---|---|
| C=C1CCC(N)/C1=C/C | 0.0 |
| C=C=C1CCCCC1N | 10.0 ± 0.6 |
| C#C/C(=C\C)C(N)CC | 26.1 ± 0.6 |
| C=C=C(C=C)C(N)CC | 28.3 ± 0.6 |

---

| isomer | energy |
|---|---|
| CCC#CCC(C)(C)C | 0.0 |
| C=C=C(C)CC(C)(C)C | 2.8 ± 0.4 |
| CC(C)(C)CC=C1CC1 | 9.0 ± 0.4 |

---

| isomer | energy |
|---|---|
| C=CCC=C=C[O-] | 0.0 |
| C#CC([O-])CC=C | 14.7 ± 0.3 |
| C#CC(O)[CH-]C=C | 23.1 ± 0.3 |
| [CH-]=C=C(O)CC=C | 28.3 ± 0.3 |
| C#CC(O)C[C-]=C | 36.8 ± 0.3 |
| C#CC1C[CH-]CO1 | 38.7 ± 0.3 |

---

| isomer | energy |
|---|---|
| CCC(CC=O)CC(C)(C)Cl | 0.0 |
| CC[C@H]1C[C@@](C)(Cl)CCCO1 | 0.5 ± 0.8 |
| C[C@@H]1[C@@H](C)O[C@H]1CC(C)(C)Cl | 10.8 ± 0.8 |
| C=COC(CC)CC(C)(C)Cl | 13.3 ± 0.8 |

---

| isomer | energy |
|---|---|
| C=C(C/C(O)=C(\C)[O-])c1ccc(C)cc1 | 0.0 |
| C=C(CC([O-])C(C)=O)c1ccc(C)cc1 | 0.7 ± 0.6 |
| C=C([CH-]C(O)C(C)=O)c1ccc(C)cc1 | 13.1 ± 0.6 |

---

| isomer | energy |
|---|---|
| C=C(C[O-])CCO | 0.0 |
| C=C(CO)CC[O-] | 0.3 ± 0.3 |
| C=C([CH-]CO)CO | 18.4 ± 0.3 |
| C=C([CH-]O)CCO | 19.9 ± 0.3 |